Computed activation energies (gas phase, no zero-point energy; relative to separate molecules; closed-shell steps only; from a machine-learned potential)

reaction, barrier (kcal/mol)
OCNC1=CCOC1>>C=O.N=C1CCOC1,37.0 ± 0.6
OCNC1=CCOC1>>C=O.NC1=CCOC1,48.4 ± 0.6
OCNC1=CCOC1>>C=C/C(C[O-])=[NH+]/CO,57.4 ± 0.6
OCNC1=CCOC1>>C=NC1=CCOC1.O,60.5 ± 0.6
OCNC1=CCOC1>>C=C(CC=O)NCO,69.7 ± 2.1
C=C1SN/C1=C\C.NN1C(=O)P1F>>CC1C(=O)N(N)P(F)CC2=C1NS2,20.3 ± 0.9
CCC[BH-]1S[N+]1(C)C#N>>CCCB(S)N(C)C#N,39.9 ± 2.2
CCC[BH-]1S[N+]1(C)C#N>>CCCBN(C)SC#N,43.1 ± 0.6
CCC[BH-]1S[N+]1(C)C#N>>CCC1N[C][N+]2(C)S[BH-]12,71.8 ± 0.7
CCC[BH-]1S[N+]1(C)C#N>>CCC1[BH-]2S[N+]2(C)C1=N,83.3 ± 0.7
CC(=O)OC[Si](C)(C)Cl>>CC1(C)OC[Si](C)(Cl)O1,62.8 ± 0.7
CC(=O)OC[Si](C)(C)Cl>>C=C(O)OC[Si](C)(C)Cl,75.7 ± 0.6
CC(=O)OC[Si](C)(C)Cl>>C=C=O.C[Si](C)(Cl)CO,78.2 ± 0.6
CC(=O)OC[Si](C)(C)Cl>>C[C@]1(O)C[Si@](C)(Cl)CO1,80.8 ± 0.6
CC(=O)OC[Si](C)(C)Cl>>CC(C)=O.C[Si]1(Cl)CO1,92.4 ± 0.7
CC(=O)OC[Si](C)(C)Cl>>C[C]O.C[Si](C)(Cl)C=O,105.2 ± 0.6
O=C1CN(C#CF)O1>>O=C=CN(O)C#CF,83.0 ± 0.6
O=C1CN(C#CF)O1>>OC1=CN(C#CF)O1,94.7 ± 0.6
CC(C)=NC=O.OCNCPS>>CC(C)N(C=O)P(S)CNCO,39.3 ± 0.8
NC1CN=C=C1C=O>>N=CCN=C=C=CO,11.0 ± 2.1
NC1CN=C=C1C=O>>N#C[C@]1(C=O)C[C@@H]1N,17.8 ± 2.1
NC1CN=C=C1C=O>>C=N[C]/C(C=O)=C\N,23.8 ± 2.1
N[C@H]1CC[C@@H]2C[C@@H]2OS1>>C=CC1CCC(N)S1=O,46.3 ± 0.7
N[C@H]1CC[C@@H]2C[C@@H]2OS1>>N[C@H]1CC[C@H](CC=O)S1,52.1 ± 2.1
N[C@H]1CC[C@@H]2C[C@@H]2OS1>>N=CCC[C@@H]1C[C@@H]1OS,56.5 ± 0.6
N[C@H]1CC[C@@H]2C[C@@H]2OS1>>NC(=S)CC[C@@H]1C[C@@H]1O,61.2 ± 0.7
N[C@H]1CC[C@@H]2C[C@@H]2OS1>>C=C1CCC(N)SOC1,71.1 ± 0.7
N[C@H]1CC[C@@H]2C[C@@H]2OS1>>C=C1CCCC(N)SO1,74.0 ± 0.7
N[C@H]1CC[C@@H]2C[C@@H]2OS1>>NC(CCC1C=C1)SO,84.3 ± 0.6
N[C@H]1CC[C@@H]2C[C@@H]2OS1>>NC1CC/C=C\COS1,85.0 ± 0.6